Calculated relative energies of isomers, kJ/mol (gas phase, electronic energies; best shapes found; ±3 kJ/mol)

CCNC(=N)C(O)CN < CCN/C(N)=C(\O)CN < CC[NH2+]/C([NH-])=C(/O)CN
0, 53, 205

CC(/C=C1/NO1)CCN < C[C@@H]1/C(=C\ON)[C@H]1CN < NCCC1C/C1=C\ON < CC(C#CON)CCN < C[C@@H]1CCN[C@@H]1[C]ON
0, 29, 37, 59, 82